O=CCS with 16 partners: lowest calculated barriers found (gas phase, no zero-point energy; relative to separate molecules; products apart, ions in contact)

barrier and reaction energy in kcal/mol
imidazole → O[C@H](CS)[C@@H]1C=NC=N1   38.7 ± 0.6   -2.2 ± 0.6
hydrogen chloride → OC(Cl)CS   21.9 ± 0.4   -13.8 ± 0.3
pyrrole → SC[C@H]1O[C@H]2C=C[C@@H]1N2   26.4 ± 0.6   11.1 ± 0.6
boron trifluoride → F.O=CCSB(F)F   33.2 ± 0.6   19.3 ± 0.6
hydrogen fluoride → OC(F)CS   32.9 ± 0.3   -13.9 ± 0.4
methyl vinyl ether → COC(C)O/C=C/S   32.2 ± 0.6   -11.7 ± 0.6
1-methoxybutadiene → C/C=C/C(OC)SCC=O   36.1 ± 0.7   -19.8 ± 0.7
hydrogen cyanide → N=CO/C=C/S   38.2 ± 0.4   1.4 ± 0.4
hydroxyborane → OBOCCS   11.5 ± 0.4   -55.0 ± 0.4
isoprene → CC1=CCOC(CS)C1   27.0 ± 0.6   -26.8 ± 0.6
ozone → O=CC[S+]=O.[O-]O   10.7 ± 0.5   -47.9 ± 2.1
nitrone → CN1COC(CS)O1   8.6 ± 0.6   -18.8 ± 0.6
phenol → O=C1C=CC=C[C@H]1[C@@H](O)CS   23.4 ± 0.8   -0.2 ± 0.8
methyl hydroperoxide → COOC(O)CS   30.6 ± 0.5   -17.7 ± 0.5
phosphine → OC(P)CS   44.5 ± 0.3   -12.7 ± 0.4
hydrogen bromide → OC(Br)CS   18.0 ± 0.4   -15.5 ± 0.4